Easiest reactions found, calculated (electronic energies, gas phase; reactants and products apart; ±1.8 kJ/mol)

CC(Br)C=O.[SiH4]

| product | barrier (kJ/mol) | reaction energy (kJ/mol) | kind |
|---|---|---|---|
| CC(Br)CO[SiH3] | 140 | -180 | addition |
| CCBr.O=C[SiH3] | 290 | 17 |  |